Easiest reactions found, calculated (electronic energies, gas phase; relative to separate molecules; products apart, ions in contact; closed-shell steps only)

**C=C(O)SOC.OC1=NCCC1**
  COSC(=O)CC1(O)CCCN1   Ea = 10.2 ± 0.8 kcal/mol, ΔE -27.1 ± 0.8 kcal/mol  (addition)

* * *

**CC(=S)N(C)F.COCC(C)Br**
  COCC(Br)C[NH+](C)C(C)(F)[S-]   Ea = 63.5 ± 0.8 kcal/mol, ΔE -36.1 ± 0.8 kcal/mol
  CC(Br)CO.CCN(F)C(C)=S   Ea = 88.5 ± 2.2 kcal/mol, ΔE -13.3 ± 0.8 kcal/mol

* * *

**CCN(C)CC(C)N**
  C/C=C/N(C)CC.N   Ea = 77.3 ± 0.6 kcal/mol, ΔE 11.6 ± 0.6 kcal/mol  (loss of ammonia)

* * *

**C=C(F)C1(C)SSCN=C1C**
  C[C@]1(F)[C@]2(C)N=CSS[C@]12C   Ea = 46.5 ± 0.8 kcal/mol, ΔE 4.8 ± 0.8 kcal/mol
  C[C@]12C[C@H](F)[C@@]1(C)SSC=N2   Ea = 59.0 ± 2.2 kcal/mol, ΔE -1.8 ± 0.8 kcal/mol
  C=C(F)C1(C)SSCNC1=C   Ea = 64.0 ± 0.8 kcal/mol, ΔE 7.1 ± 0.8 kcal/mol  ([1,3] hydrogen shift)
  C=C(F)C(C)(S)/C(C)=N\C=S   Ea = 70.7 ± 2.1 kcal/mol, ΔE 18.7 ± 0.8 kcal/mol
  C[C@]12SSCN=C1CC[C@H]2F   Ea = 73.1 ± 2.2 kcal/mol, ΔE -17.4 ± 0.8 kcal/mol

* * *

**C=C=C=NCC.NC1=CN1S**
  CCN=C=C1CC1/C(N)=N/S   Ea = 4.7 ± 0.8 kcal/mol, ΔE -86.7 ± 0.8 kcal/mol

* * *

**O=C1CCCCC1Cl**
  Cl.O=C1C=CCCC1   Ea = 59.6 ± 0.6 kcal/mol, ΔE 13.9 ± 0.6 kcal/mol  (loss of hydrogen chloride)
  OC1=CCCCC1Cl   Ea = 71.3 ± 0.6 kcal/mol, ΔE 8.3 ± 0.6 kcal/mol  ([1,3] hydrogen shift)
  C=CCC(Cl)C(=C)O   Ea = 75.8 ± 0.6 kcal/mol, ΔE 31.4 ± 0.6 kcal/mol
  C=CCC/C(O)=C\Cl   Ea = 76.6 ± 0.6 kcal/mol, ΔE 33.8 ± 0.6 kcal/mol
  C=CCC/C(O)=C/Cl   Ea = 79.6 ± 0.6 kcal/mol, ΔE 30.0 ± 0.6 kcal/mol
  O=C1CCCC1CCl   Ea = 82.1 ± 0.6 kcal/mol, ΔE 2.1 ± 0.6 kcal/mol
  O=CCCC/C=C\Cl   Ea = 86.9 ± 0.6 kcal/mol, ΔE 25.3 ± 0.6 kcal/mol
  O=CCCC/C=C/Cl   Ea = 86.9 ± 0.6 kcal/mol, ΔE 26.2 ± 0.6 kcal/mol
  Cl.OC1=CCCC=C1   Ea = 90.1 ± 0.6 kcal/mol, ΔE 26.4 ± 0.6 kcal/mol  (loss of hydrogen chloride)

* * *

**C=C(O)/C(C)=C(\C#N)CC**
  C=C1OC(=N)C(CC)=C1C   Ea = 56.7 ± 0.7 kcal/mol, ΔE -14.2 ± 0.7 kcal/mol
  CC/C(C#N)=C(\C)C(C)=O   Ea = 57.1 ± 0.8 kcal/mol, ΔE -10.6 ± 0.7 kcal/mol  ([1,3] hydrogen shift)
  CC[C@H](C#N)[C@]1(C)CC1=O   Ea = 59.3 ± 0.7 kcal/mol, ΔE 15.7 ± 0.7 kcal/mol
  C/C=C(C#N)\C(C)=C(/C)O   Ea = 67.9 ± 0.7 kcal/mol, ΔE -3.4 ± 0.7 kcal/mol  ([1,5] hydrogen shift)
  C#C/C(C)=C(\C#N)CC.O   Ea = 82.8 ± 0.7 kcal/mol, ΔE 28.1 ± 0.7 kcal/mol  (loss of water)

* * *

**C=C(C)NCCP**
  CC(C)=NCCP   Ea = 48.1 ± 0.6 kcal/mol, ΔE -3.0 ± 0.5 kcal/mol
  C=CP.CC(C)=N   Ea = 55.1 ± 0.5 kcal/mol, ΔE 15.8 ± 0.5 kcal/mol
  C=C(C)N.C=CP   Ea = 69.1 ± 0.5 kcal/mol, ΔE 19.6 ± 0.5 kcal/mol
  CC1CPCCN1   Ea = 92.9 ± 0.5 kcal/mol, ΔE -18.4 ± 0.5 kcal/mol
  C=NC(=C)C.CP   Ea = 102.1 ± 0.5 kcal/mol, ΔE 22.3 ± 0.5 kcal/mol

* * *

**C[C@H](NN)[C@H](P)Br**
  CC1C(P)[NH+]1N.[Br-]   Ea = 42.2 ± 0.5 kcal/mol, ΔE 15.2 ± 0.6 kcal/mol  (loss of bromide)
  CC(C=P)[NH2+]N.[Br-]   Ea = 53.2 ± 0.5 kcal/mol, ΔE 5.9 ± 0.6 kcal/mol  (loss of bromide)
  Br.C/C(=C\P)NN   Ea = 53.8 ± 0.5 kcal/mol, ΔE 11.8 ± 0.6 kcal/mol  (loss of hydrogen bromide)
  C/C(=C/P)N[NH3+].[Br-]   Ea = 60.2 ± 0.5 kcal/mol, ΔE 5.1 ± 0.5 kcal/mol  (loss of bromide)

* * *

**C=C(C)C(C)([SiH3])SCN**
  C=C(C)C(C)([SiH3])S.C=N   Ea = 47.9 ± 0.6 kcal/mol, ΔE 22.0 ± 0.6 kcal/mol
  CC1(C)NCSC1(C)[SiH3]   Ea = 57.1 ± 0.6 kcal/mol, ΔE -17.0 ± 0.6 kcal/mol
  C[C@H]1CNCS[C@]1(C)[SiH3]   Ea = 63.5 ± 0.6 kcal/mol, ΔE -13.6 ± 0.7 kcal/mol
  C[C@H]1CNCS[C@@]1(C)[SiH3]   Ea = 64.6 ± 0.7 kcal/mol, ΔE -14.8 ± 0.7 kcal/mol

* * *

**CC[C@H](NS)[C@H]1NO1**
  CCCNS.N=C=O   Ea = 37.6 ± 2.1 kcal/mol, ΔE -53.1 ± 0.6 kcal/mol  (loss of isocyanic acid)
  CCC(NS)NC=O   Ea = 38.0 ± 2.1 kcal/mol, ΔE -65.6 ± 0.6 kcal/mol
  CCC(/C=[NH+]\[O-])NS   Ea = 49.2 ± 0.6 kcal/mol, ΔE -7.1 ± 0.6 kcal/mol  (ring opening)
  CC/C(=C/NO)NS   Ea = 67.9 ± 0.6 kcal/mol, ΔE -6.0 ± 0.6 kcal/mol

* * *

**C/C=C/[N+](=O)[O-].Cl**
  CC(Cl)/C=[N+](/[O-])O   Ea = 15.2 ± 0.5 kcal/mol, ΔE -3.7 ± 0.5 kcal/mol  (addition)
  CC(Cl)C[N+](=O)[O-]   Ea = 42.4 ± 0.5 kcal/mol, ΔE -17.9 ± 0.5 kcal/mol  (addition)